Lowest calculated barriers found (electronic energies, gas phase; closed-shell steps only; machine-learned potential, ±4 kJ/mol)

**C#CCCCc1ccc(C(F)(F)F)cc1**
1. FC(F)(F)C1=C[C@H]2C=C=CCC[C@@H]2C=C1; activation energy 275 kJ/mol   reaction energy 131 kJ/mol